Loss of ethylene, calculated (electronic energies, gas phase; products apart; closed-shell steps only; ±0.6 kcal/mol)

reaction energy in kcal/mol
CCOc1ccc(Cl)o1 | C=C.O=C1CC=C(Cl)O1 | 7.8
CCN(C#N)CC(C)C | C=C.CC(C)CN=C=N | 26.3
CCC(C)(N=N)OC | C=C.CO/C(C)=N\N | 16.8
CCSC(=O)SC | C=C.CSC(=O)S | 28.3
CCN([C@@H](N)O)[C@H](O)Cl | C=C.N[C@@H](O)N[C@H](O)Cl | 19.6
CCCC(=O)C(=O)O | C=C.C=C(O)C(=O)O | 31.2